[R]CO with formic acid: computed barriers against R (gas phase, electronic energies; reactants and products apart; lowest routes found)

R = fluoro: O=CO.OCF → O.O=COCF

| R | barrier (kJ/mol) | reaction energy (kJ/mol) |
|---|---|---|
| trimethylsilyl | 167 ± 3 | -21 ± 3 |
| H | 173 ± 1 | -19 ± 1 |
| ethyl | 174 ± 1 | -18 ± 1 |
| methyl | 174 ± 1 | -18 ± 1 |
| dimethylphosphino | 174 ± 2 | -16 ± 2 |
| fluoro | 178 ± 2 | -7 ± 2 |
| hydroxymethyl | 178 ± 1 | -12 ± 1 |
| chloromethyl | 179 ± 2 | -6 ± 2 |
| 4-pyridyl | 180 ± 3 | -12 ± 3 |
| hydroxy | 181 ± 1 | -10 ± 1 |
| methoxy | 186 ± 1 | +2 ± 1 |
| chloro | 187 ± 2 | +3 ± 2 |